Lowest calculated barriers found (electronic energies, gas phase; reactants and products apart; closed-shell steps only)

Reactions of C/N=C\C1CCC(=S)OC1
- C/N=C\C1CC=C(S)OC1: barrier 233 ± 3 kJ/mol   ΔE 31 ± 3 kJ/mol
- C/N=C\C(CO)CC=C=S: barrier 321 ± 3 kJ/mol   ΔE 100 ± 3 kJ/mol
- C=N/C=C/CCC(=S)OC: barrier 321 ± 3 kJ/mol   ΔE 42 ± 3 kJ/mol
- C=N/C=C/COC(=S)CC: barrier 356 ± 3 kJ/mol   ΔE 70 ± 3 kJ/mol


Reactions of CC(C)=C(C=O)P(C)C
- C=C(C)/C(=C\O)P(C)C: barrier 130 ± 3 kJ/mol   ΔE 32 ± 3 kJ/mol
- CP(C)C1=COC1(C)C: barrier 185 ± 3 kJ/mol   ΔE 74 ± 3 kJ/mol
- C=C(C)C1(P(C)C)CO1: barrier 304 ± 3 kJ/mol   ΔE 96 ± 3 kJ/mol
- C.C=C(C)/C(C=O)=P/C: barrier 368 ± 3 kJ/mol   ΔE 102 ± 3 kJ/mol


Reactions of S=C1N=N[C@H]2N[C@@H]2O1
- O=CN/C=N/N=C=S: barrier 20 ± 2 kJ/mol   ΔE -389 ± 3 kJ/mol
- [N-]=NC(=S)OC1C=[NH+]1: barrier 52 ± 9 kJ/mol   ΔE -3 ± 9 kJ/mol


Reactions of C=C(F)C(C)C.F/C(Cl)=C1\CN1
- CC(C)[C@](C)(F)[C@](F)(Cl)C1=NC1: barrier 137 ± 4 kJ/mol   ΔE -130 ± 4 kJ/mol
- CC(C)=C(F)C[C@](F)(Cl)[C@@H]1CN1: barrier 151 ± 4 kJ/mol   ΔE -181 ± 4 kJ/mol
- CC(C)C(C)(F)N1C/C1=C(\F)Cl: barrier 203 ± 4 kJ/mol   ΔE -118 ± 4 kJ/mol


Reactions of C=C1CNC(=S)C1(O)F
- C=C(CN[C]S)C(=O)F: barrier 185 ± 3 kJ/mol   ΔE 155 ± 3 kJ/mol
- C=C1CN=C(S)C1(O)F: barrier 187 ± 3 kJ/mol   ΔE 54 ± 3 kJ/mol
- C=C1CNC(=S)C1=O.F: barrier 189 ± 3 kJ/mol   ΔE 41 ± 3 kJ/mol
- C=C1CSC(=N)C1(O)F: barrier 278 ± 3 kJ/mol   ΔE 14 ± 3 kJ/mol
- OCC1=C(F)C(=S)NC1: barrier 325 ± 3 kJ/mol   ΔE 31 ± 3 kJ/mol
- C=CCNC(=S)C(=O)F: barrier 362 ± 3 kJ/mol   ΔE 15 ± 3 kJ/mol


Reactions of Cl[C@]12CC[C@H](N1)OS2
- OSC1(Cl)CCC=N1: barrier 154 ± 2 kJ/mol   ΔE -2 ± 2 kJ/mol
- CCC1(Cl)N=COS1: barrier 406 ± 3 kJ/mol   ΔE -8 ± 2 kJ/mol


Reactions of COC(=O)C[OH+]C(C)(C)C
- COC(=O)C[OH+]CC(C)C: barrier 167 ± 2 kJ/mol   ΔE 38 ± 2 kJ/mol


Reactions of C[C@H](Cl)[C@H](S)[C@@H](P)Cl
- C[C@H](Cl)[C@H](S)C=P.Cl: barrier 232 ± 2 kJ/mol   ΔE 64 ± 2 kJ/mol
- CCCl.PC(Cl)C=S: barrier 335 ± 2 kJ/mol   ΔE 95 ± 2 kJ/mol
- CC(Cl)C=S.PCCl: barrier 344 ± 2 kJ/mol   ΔE 97 ± 2 kJ/mol